Calculated relative energies of isomers, kcal/mol (gas phase, no zero-point energy; best shapes found; from a machine-learned potential, ±0.6 kcal/mol)

O=CNC(=O)NC(=O)O < O=C(O)NC(=O)/N=C/O < O=CN/C(O)=N\C(=O)O < O=C/N=C(/O)NC(=O)O
0.0, 11.5, 13.2, 13.9

---

CCC(=N)C(N)CC < CC/C(N)=C(\N)CC < C[CH-]/C([NH3+])=C(\N)CC
0.0, 2.8, 72.3